Computed activation energies (electronic energies, gas phase)

C[C@@H](O)[C@:1]([C@@H](C)F)([CH3:2])[Cl:3]>>C[C@@H](O)[C:1]([C@@H](C)F)=[CH2:2].[ClH:3]
broken C1–Cl3, C2–H4; formed Cl3–H4
activation energy 49.5 ± 0.7 kcal/mol

C[C@@H](O)[C@:1](C)([Cl:2])[C@@H:3](C)F>>CC(O)/[C:1](C)=[C:3](/C)F.[ClH:2]
broken C1–Cl2, C3–H4; formed Cl2–H4
activation energy 50.6 ± 0.6 kcal/mol

C[C@@H](O)[C@](C)(Cl)[C@@H:1]([CH3:2])[F:3]>>C[C@@H](O)[C@](C)(Cl)[CH:1]=[CH2:2].[FH:3]
broken C1–F3, C2–H4; formed F3–H4
activation energy 62.5 ± 0.6 kcal/mol

C[C@@H](F)[C@@](C)(Cl)[C@@H:2]([CH3:1])[OH:3]>>C[C@@H](F)[C@@](C)(Cl)[CH:2]=[CH2:1].[OH2:3]
broken C1–H4, C2–O3; formed O3–H4
activation energy 74.2 ± 0.6 kcal/mol

C[C@@H](F)[C@@:3](C)(Cl)[C@@H:1](C)[OH:2]>>C[C@@H](F)[C@@H:3](C)Cl.C[CH:1]=[O:2]
broken C1–C3, O2–H4; formed C3–H4
activation energy 94.9 ± 0.7 kcal/mol

C[C@@H](F)[C@@:3](Cl)([C@@H:1](C)[OH:2])[CH3:4]>>C[C@@H](F)[C@:3](Cl)([CH:1](C)[CH3:4])[OH:2]
broken C1–O2, C3–C4; formed C1–C4, O2–C3
activation energy 108.9 ± 0.7 kcal/mol

---

C=COC1=C[C@@H:1]2[CH2:2][C@@H:3]2[S:4]1>>C=COC(/C=[CH:1]\[CH:3]=[CH2:2])=[S:4]
broken C1–C2, C3–S4
activation energy 42.4 ± 0.7 kcal/mol

C1[C@@H]2SC([O:3][CH:2]=[CH2:1])=[CH:4][C@H]12>>C1[C@@H]2SC(=[O:3])[CH2:4][C@H]12.[CH:1]#[CH:2]
broken C1–H5, C2–O3; formed C4–H5
activation energy 54.8 ± 0.6 kcal/mol

C=CO[C:1]1=C[C@@H:2]2[CH2:3][C@@H:4]2S1>>C=CO[CH:1]1C=[CH:2][C:4](=[CH2:3])S1
broken C2–C3, C4–H5; formed C1–H5
activation energy 83.2 ± 2.1 kcal/mol

C=COC1=[CH:1][C@@H]2[CH2:2][C@@H:3]2[S:4]1>>C=COC([CH2:1]C1[CH:2]=[CH:3]1)=[S:4]
broken C2–H5, C3–S4; formed C1–H5
activation energy 84.3 ± 0.6 kcal/mol

---

BC/C=C/[C:1](C(C)[OH:3])=[O:2]>>BC/C=C/[C@:1]1([OH:2])[C@@H](C)[O:3]1
broken O3–H4; formed C1–O3, O2–H4
activation energy 52.7 ± 0.6 kcal/mol

BC/[CH:1]=C/[C:2](=O)[CH:3](C)[OH:4]>>BC[CH2:1]C=[C:2]=O.C[CH:3]=[O:4]
broken C2–C3, O4–H5; formed C1–H5
activation energy 62.4 ± 0.6 kcal/mol

CC(O)C(/C=[CH:2]/C[BH2:1])=[O:3]>>C[C@@H](O)/C(=C/[C@@H:2]1C[BH:1]1)[OH:3]
broken B1–H4; formed B1–C2, O3–H4
activation energy 62.8 ± 0.6 kcal/mol